Calculated barriers (gas phase, no zero-point energy; relative to the pair in contact; machine-learned potential, ±0.4 kcal/mol)

NCO.O=[N+]=O
- [NH3+]CO[N+](=O)[O-]: activation energy 21.9 kcal/mol  (addition)